Easiest reactions found, calculated (gas phase, electronic energies; relative to separate molecules; ±0.6 kcal/mol)

Start: C#CC=O.C=CN(C)C

| product | reaction energy (kcal/mol) | barrier (kcal/mol) | kind |
|---|---|---|---|
| C[N+](C)=CCC=C=C[O-] | 6.0 | 12.8 | addition |
| CN(C)C1C=C=COC1 | 1.1 | 39.6 | [4+2] cycloaddition |
| C=C(C=C=CO)N(C)C | -20.8 | 53.1 | addition |
| C#CCC(C=O)N(C)C | -22.4 | 66.4 |  |